Isomers, calculated energies in kcal/mol (gas phase, electronic energies; best shapes found; from a machine-learned potential)

C=CC(=O)S < C=C(O)C=S < O=C1CC1S < C=C([O-])C=[SH+] < O=C1C[CH-][SH+]1
0.0, 7.2 ± 0.4, 31.0 ± 0.4, 45.8 ± 2.0, 66.2 ± 0.4